Computed reactions and their energies (gas phase, electronic energies; products apart; closed-shell steps only; ±0.5 kcal/mol)

C[C@@H]1C[C@@](C)([CH:2]=O)[NH:1]C1 → C[C@@H]1C[C@@](C)([C-:2]=O)[NH2+:1]C1 ([1,3] hydrogen shift): broken C2–H3; formed N1–H3; energy change 54.2 kcal/mol

C[C@H]1CN[C@:1]([CH3:2])([CH:3]=O)C1 → CC1CN[C:1](=[C:3]=O)C1.[CH4:2] (loss of methane): broken C1–C2, C3–H4; formed C2–H4; energy change 29.7 kcal/mol

C[C@H]1CN[C@:1]([CH3:2])([CH:3]=O)C1 → CC1CN[C:1](=[CH2:2])C1.O=[CH2:3] (loss of formaldehyde): broken C1–C3, C2–H4; formed C3–H4; energy change 28.0 kcal/mol

C[C@@]1([CH:2]=[O:3])C[C@@H:1](C)CN1 → C[C@@]12C[C@@:1](C)(CN1)[C@H:2]2[OH:3] (rearrangement): broken C1–H4; formed C1–C2, O3–H4; energy change 13.8 kcal/mol

C[C@]1(C=O)C[C@H:1](C)[CH2:2][NH:3]1 → CC(C=O)(C[CH2:1]C)[N:3]=[CH2:2] (rearrangement): broken C1–C2, N3–H4; formed C1–H4; energy change 16.4 kcal/mol


C1C[C:1]2(N1)[NH:2][CH2:3][O:4]2 → C1C[C:1](=[NH:2])N1.[CH2:3]=[O:4] (retro-[2+2] cycloaddition): broken C1–O4, N2–C3; energy change 1.6 kcal/mol

C1C[C:1]2(N1)[NH:2][CH2:3][O:4]2 → C1C[C:1](=[O:4])N1.[NH:2]=[CH2:3] (retro-[2+2] cycloaddition): broken C1–N2, C3–O4; energy change -11.2 kcal/mol


C(=[CH2:1])[CH:2]1CC=[C:3]1[SH:4] → C(C/[CH:2]=C/[CH3:1])=[C:3]=[S:4] (rearrangement): broken C2–C3, S4–H5; formed C1–H5; energy change -5.5 kcal/mol

C=C[CH:1]1C(S)=C[CH2:2]1 → C=C/[CH:1]=C(/S)C=[CH2:2] (ring opening): broken C1–C2; energy change -10.9 kcal/mol

C=C[CH:1]1CC=[C:2]1[SH:3] → C=C[CH2:1]CC=[C:2]=[S:3] (rearrangement): broken C1–C2, S3–H4; formed C1–H4; energy change -3.3 kcal/mol

S[C:4]1=C[CH2:3]C1[CH:2]=[CH2:1] → S[C@@:4]12C=[CH:3][C@@H]1[C@@H:2]2[CH3:1] (rearrangement): broken C3–H5; formed C1–H5, C2–C4; energy change 19.3 kcal/mol

C1=C([SH:3])C([CH:2]=[CH2:1])C1 → C1=C2C(C1)[CH2:2][CH2:1][S:3]2 (rearrangement): broken S3–H4; formed C1–S3, C2–H4; energy change -9.1 kcal/mol